Calculated reaction path (electronic energies, gas phase; ±0.02 eV)

CN(C)CON=C=S → CN(C)C=O.N#CS

Start (Å)
C -1.11 -0.10 0.83
N -0.35 0.83 0.01
C -1.03 1.17 -1.22
C 1.02 0.54 -0.14
O 1.35 -0.60 -1.02
N 1.28 -1.81 -0.38
C 1.42 -2.11 0.79
S 1.52 -2.72 2.23
H -2.06 0.36 1.10
H -0.57 -0.33 1.74
H -1.33 -1.05 0.31
H -1.20 0.31 -1.87
H -0.44 1.91 -1.77
H -2.00 1.61 -0.97
H 1.49 0.36 0.83
H 1.51 1.36 -0.67

Saddle point (Å), 1.12 eV above the start
C -1.26 -0.25 0.60
N -0.35 0.80 0.17
C -0.89 1.51 -0.98
C 0.97 0.30 -0.12
O 1.11 -0.65 -1.06
N 1.13 -2.57 -0.43
C 1.47 -2.33 0.68
S 1.87 -1.67 2.08
H -2.22 0.20 0.86
H -0.86 -0.75 1.48
H -1.44 -1.01 -0.18
H -1.07 0.85 -1.84
H -0.20 2.30 -1.28
H -1.83 1.98 -0.70
H 1.42 -0.08 0.87
H 1.66 1.11 -0.35

Product (Å), -2.55 eV from the start
C -0.94 -0.41 -0.23
N -0.26 0.82 -0.58
C -0.99 1.78 -1.38
C 0.96 1.10 -0.10
O 1.62 0.38 0.64
N 0.23 -3.73 0.95
C 0.87 -3.06 1.64
S 1.80 -2.10 2.68
H -1.70 -0.23 0.53
H -0.22 -1.13 0.13
H -1.43 -0.81 -1.12
H -1.27 1.34 -2.34
H -0.36 2.65 -1.57
H -1.89 2.11 -0.87
H 1.76 -1.02 1.87
H 1.34 2.07 -0.45

Bond lengths, start to saddle to product (Å; atoms in order): C4-H15 1.09, 1.16, 3.00; O5-N6 1.37, 2.02, 4.36; S8-H15 3.38, 2.05, 1.35


NSC1=COCC1Br → NS[C@]1(C=O)C[C@H]1Br ([1,3] shift of a group)

Start (Å)
N -2.08 0.12 -1.95
S -1.93 0.72 -0.36
C -0.33 0.14 0.02
C 0.51 -0.61 -0.71
O 1.72 -0.84 -0.12
C 1.58 -0.40 1.24
C 0.39 0.55 1.26
Br 0.95 2.45 1.14
H -2.19 0.88 -2.60
H -2.86 -0.51 -2.02
H 0.38 -1.02 -1.69
H 2.51 0.04 1.57
H 1.33 -1.28 1.85
H -0.19 0.51 2.18

Saddle point (Å), 2.30 eV above the start
N -2.11 -0.60 -1.59
S -1.74 0.72 -0.56
C -0.11 0.40 -0.13
C 0.87 -0.05 -1.06
O 1.89 -0.66 -0.74
C 1.32 -0.32 1.58
C 0.35 0.71 1.26
Br 1.07 2.54 1.47
H -2.45 -0.25 -2.47
H -2.81 -1.19 -1.17
H 0.70 0.22 -2.11
H 2.38 -0.16 1.48
H 0.95 -1.27 1.92
H -0.51 0.66 1.92

Product (Å), 0.39 eV from the start
N -1.64 -1.39 -1.13
S -1.67 0.16 -0.42
C 0.04 0.37 -0.03
C 0.95 0.67 -1.18
O 2.13 0.44 -1.18
C 0.65 -0.36 1.16
C 0.28 1.07 1.30
Br 1.62 2.42 1.46
H -1.95 -1.37 -2.08
H -2.19 -2.05 -0.60
H 0.44 1.12 -2.05
H 1.70 -0.58 1.04
H 0.04 -1.08 1.66
H -0.60 1.34 1.86

Changing bonds at start, saddle and product (Å; atoms numbered as listed): O5-C6 1.43, 2.41, 2.88; C3-C6 2.32, 2.34, 1.51